Calculated reactions (gas phase, no zero-point energy; products apart; closed-shell steps only; machine-learned potential)

reactant: CC#C[Si:1]1(C)[CH2:2][CH2:3]1
product: CC#C[SiH:1](C)[CH:3]=[CH2:2]
bonds: broken Si1-C2, C3-H4; formed Si1-H4
barrier: 62.7 ± 2.1 kcal/mol
reaction energy: -8.5 ± 0.5 kcal/mol

reactant: C[Si:2]1(C#C[CH3:1])C[CH2:3]1
product: C[Si:2](=C=C=[CH2:1])C[CH3:3]
bonds: broken C1-H4, Si2-C3; formed C3-H4
barrier: 65.2 ± 0.6 kcal/mol
reaction energy: 16.9 ± 0.5 kcal/mol

reactant: CC#C[Si:1]1([CH3:2])C[CH2:3]1
product: CC#C[Si:1](C[CH3:3])=[CH2:2]
bonds: broken Si1-C3, C2-H4; formed C3-H4
barrier: 75.1 ± 2.1 kcal/mol
reaction energy: 11.4 ± 0.5 kcal/mol

reactant: C[C:1]#C[Si:2]1(C)[CH2:3][CH2:4]1
product: C[CH:1]=C=[Si:2](C)[CH:3]=[CH2:4]
bonds: broken Si2-C4, C3-H5; formed C1-H5
barrier: 87.4 ± 0.5 kcal/mol
reaction energy: 15.7 ± 0.5 kcal/mol

reactant: C(#C[Si:2]1([CH3:3])CC1)[CH3:1]
product: C(=C=[Si:2]1CC1)=[CH2:1].[CH4:3]
bonds: broken C1-H4, Si2-C3; formed C3-H4
barrier: 90.6 ± 0.5 kcal/mol
reaction energy: 64.7 ± 0.5 kcal/mol